Computed reactions and their energies (gas phase, no zero-point energy; reactants and products apart; closed-shell steps only)

reactant: c1ccc(OC2CSCS2)cc1
product: C=C(Oc1ccccc1)SCS
reaction energy: 18.9 ± 0.8 kcal/mol

reactant: c1ccc(OC2CSCS2)cc1
product: O=C1CSCS1.c1ccccc1
reaction energy: -1.9 ± 0.8 kcal/mol

---

reactant: N[C@H]1[C@H](Cl)[C@H]1CBr
product: Br.C=CC(Cl)C=N
reaction energy: 11.0 ± 0.5 kcal/mol

reactant: N[C@H]1[C@H](Cl)[C@H]1CBr
product: NC(Cl)/C=C/CBr
reaction energy: -9.9 ± 0.5 kcal/mol

reactant: N[C@H]1[C@H](Cl)[C@H]1CBr
product: N[C@H]1[C@H](Cl)C[C@H]1Br
reaction energy: -6.9 ± 0.5 kcal/mol

reactant: N[C@H]1[C@H](Cl)[C@H]1CBr
product: Br.C=C1[C@@H](N)[C@@H]1Cl
reaction energy: 34.1 ± 0.5 kcal/mol

reactant: N[C@H]1[C@H](Cl)[C@H]1CBr
product: Cl.NC1=CC1CBr
reaction energy: 34.5 ± 0.5 kcal/mol

---

reactant: NC(/C=N/P)CO
product: C=O.N/C=C/NP
reaction energy: 23.5 ± 0.5 kcal/mol

reactant: NC(/C=N/P)CO
product: N.OC/C=C\N=P
reaction energy: 18.9 ± 0.5 kcal/mol

reactant: NC(/C=N/P)CO
product: N/C(=C/NP)CO
reaction energy: 2.3 ± 0.5 kcal/mol

reactant: NC(/C=N/P)CO
product: C=O.NC/C=N/P
reaction energy: 25.6 ± 0.5 kcal/mol

---

reactant: C/C=C1/NC12CN2
product: C/C=C(/[NH-])C1=[NH+]C1
reaction energy: 25.5 ± 2.1 kcal/mol

reactant: C/C=C1/NC12CN2
product: C=[NH+][C-]1N/C1=C/C
reaction energy: 23.0 ± 0.5 kcal/mol

reactant: C/C=C1/NC12CN2
product: C=CC1=C(CN)N1
reaction energy: 5.0 ± 0.5 kcal/mol

reactant: C/C=C1/NC12CN2
product: C[C@H]1[C@H]2N1[C@@]21CN1
reaction energy: 6.3 ± 0.5 kcal/mol

---

reactant: CC(C)=NO.F[C@]12O[C@H]1P2
product: CC(C)=[N+](O)P/C=C(/[O-])F
reaction energy: -74.5 ± 0.7 kcal/mol

reactant: CC(C)=NO.F[C@]12O[C@H]1P2
product: CC(C)(NO)/P=C/C(=O)F
reaction energy: -76.1 ± 0.7 kcal/mol

---

reactant: C=C(Cl)[C@H]1C[C@@]1(S)N=O
product: C=C(Cl)[C@H]1C[C@@]1([S-])[NH+]=O
reaction energy: 19.1 ± 0.6 kcal/mol

---

reactant: C=C(F)NO
product: C/C(F)=[NH+]\[O-]
reaction energy: -0.1 ± 0.3 kcal/mol

reactant: C=C(F)NO
product: N=C(F)CO
reaction energy: -45.5 ± 0.3 kcal/mol

reactant: C=C(F)NO
product: OC1(F)CN1
reaction energy: -26.8 ± 0.3 kcal/mol

reactant: C=C(F)NO
product: C/C(F)=N/O
reaction energy: -16.6 ± 0.3 kcal/mol

reactant: C=C(F)NO
product: C=C=NO.F
reaction energy: 17.2 ± 0.3 kcal/mol

reactant: C=C(F)NO
product: CC1(F)NO1
reaction energy: -4.8 ± 0.3 kcal/mol

reactant: C=C(F)NO
product: C#CNO.F
reaction energy: 35.5 ± 0.3 kcal/mol

---

reactant: C#CC1CSC(C)=C1C
product: C=C1SC[C@H]2C(=C)[C@@]12C
reaction energy: 3.9 ± 0.6 kcal/mol

reactant: C#CC1CSC(C)=C1C
product: [CH2-]C1=C(C)[S+]2C=CC1C2
reaction energy: 30.9 ± 0.6 kcal/mol

reactant: C#CC1CSC(C)=C1C
product: C#C/C(C)=C(\C)C(C)=S
reaction energy: 13.3 ± 0.6 kcal/mol

---

reactant: CC(C)C1CSCS1
product: C=S.CC(C)C1CS1
reaction energy: 40.4 ± 0.6 kcal/mol

reactant: CC(C)C1CSCS1
product: CC(C)/C=C/SCS
reaction energy: 18.7 ± 0.6 kcal/mol

reactant: CC(C)C1CSCS1
product: CC(C)=CCSCS
reaction energy: 17.2 ± 0.6 kcal/mol

reactant: CC(C)C1CSCS1
product: C=C(SCS)C(C)C
reaction energy: 18.1 ± 0.6 kcal/mol

---

reactant: C=CO/N=C/C.N/C=C/OCCl
product: C=CON[C@H](C)[C@@H](C=N)OCCl
reaction energy: -16.0 ± 0.8 kcal/mol

---

reactant: O=[N+]=C=C[O-]
product: [C-]#[N+]O.[C-]#[O+]
reaction energy: 12.7 ± 0.4 kcal/mol

reactant: O=[N+]=C=C[O-]
product: O=C=CN=O
reaction energy: -0.3 ± 0.4 kcal/mol

reactant: O=[N+]=C=C[O-]
product: N#C/C=[O+]\[O-]
reaction energy: 45.3 ± 0.3 kcal/mol

reactant: O=[N+]=C=C[O-]
product: O=NC#CO
reaction energy: 42.0 ± 0.3 kcal/mol

---

reactant: C/C(Cl)=C(\C)Cl
product: C=C(Cl)C(=C)Cl.[H][H]
reaction energy: 37.3 ± 0.4 kcal/mol

reactant: C/C(Cl)=C(\C)Cl
product: C=C=C(C)Cl.Cl
reaction energy: 31.9 ± 0.4 kcal/mol

reactant: C/C(Cl)=C(\C)Cl
product: C[C@]1(Cl)C[C@@H]1Cl
reaction energy: 9.9 ± 0.4 kcal/mol